Computed activation energies (gas phase, electronic energies; relative to separate molecules; closed-shell steps only; ±0.6 kcal/mol)

{"reactant": "CC#CN(C)O.CC12N=CN1S2", "reactions_kcal_mol": [{"product": "CC(=C=[N+](C)[O-])SC1(C)N=CN1", "barrier": -5}]}

---

{"reactant": "CO/C(C)=C(/F)CO", "reactions_kcal_mol": [{"product": "CC(=O)C(C)(F)CO", "barrier": 70, "type": "[1,3] shift of a group"}, {"product": "C=C(F)C(=C)OC.O", "barrier": 73, "type": "loss of water"}, {"product": "COC/C(F)=C(/C)O", "barrier": 77}, {"product": "C=O.CO/C(C)=C/F", "barrier": 80, "type": "loss of formaldehyde"}, {"product": "C=C=C(F)CO.CO", "barrier": 81, "type": "loss of methanol"}]}

---

{"reactant": "C[C@@]12SSC1=CO[C@@H]2CCl", "reactions_kcal_mol": [{"product": "C=C1OC=C2SSC12C.Cl", "barrier": 70, "type": "loss of hydrogen chloride"}]}